Lowest calculated barriers found (electronic energies, gas phase; reactants and products apart; from a machine-learned potential)

CNC1=NC(Br)N=C1

| product | reaction energy (kcal/mol) | barrier (kcal/mol) | kind |
|---|---|---|---|
| CNc1cn(Br)cn1 | 18.0 ± 0.6 | 29.9 ± 0.6 | [1,5] shift of a group |
| CNc1c[nH]c(Br)n1 | -6.1 ± 0.6 | 43.6 ± 0.6 | [1,5] hydrogen shift |
| CNc1cnc(Br)[nH]1 | -3.2 ± 0.6 | 47.7 ± 0.6 | [1,5] hydrogen shift |
| C/N=C1\C=NC(Br)N1 | 4.5 ± 0.6 | 57.5 ± 0.6 | [1,3] hydrogen shift |

---

BC.CC(=O)NC#N

| product | reaction energy (kcal/mol) | barrier (kcal/mol) | kind |
|---|---|---|---|
| CBNC#N.CC=O | -28.5 ± 0.6 | 12.2 ± 0.6 |  |
| CBN(C#N)C(C)=O.[H][H] | -22.6 ± 0.6 | 17.8 ± 0.6 |  |
| CBN=C=NC(C)=O.[H][H] | -17.2 ± 0.6 | 25.2 ± 0.6 |  |

---

Br.C=CC#N

| product | reaction energy (kcal/mol) | barrier (kcal/mol) | kind |
|---|---|---|---|
| C=CC(=N)Br | -6.7 ± 0.5 | 30.2 ± 0.4 | addition |
| N=C=CCBr | 5.3 ± 0.4 | 35.1 ± 0.4 | addition |
| CC=C=NBr | 23.8 ± 0.4 | 41.7 ± 2.1 | addition |
| CC(Br)C#N | -17.6 ± 0.4 | 41.8 ± 2.1 | addition |
| N#CCCBr | -20.0 ± 0.4 | 42.7 ± 0.4 | addition |
| C=C/C=N\Br | 15.0 ± 0.4 | 75.9 ± 0.4 | addition |

---

C=CC(=C)OC.CN(C)C#N

| product | reaction energy (kcal/mol) | barrier (kcal/mol) | kind |
|---|---|---|---|
| C=CC1(OC)CC(N(C)C)=N1 | -11.2 ± 0.8 | 51.2 ± 2.1 | [2+2] cycloaddition |

---

N#Cc1ccc(Cl)cc1.c1cc[nH]c1

| product | reaction energy (kcal/mol) | barrier (kcal/mol) | kind |
|---|---|---|---|
| N#CC1=C[C@@H]2C(Cl)=C[C@H]1[C@H]1NC=C[C@H]12 | 20.4 ± 1.0 | 41.8 ± 1.0 | [4+2] cycloaddition |
| N#CC1=CCC(Cl)=CC1c1ccc[nH]1 | 5.8 ± 1.0 | 53.1 ± 1.0 | addition |
| N#C[C@]1(c2ccc[nH]2)C=C[C@H](Cl)C=C1 | 13.2 ± 1.0 | 60.0 ± 1.0 | addition |
| ClC1=C[C@@H]2C(=C=N[C@@H]3C=CN[C@H]23)C=C1 | 59.6 ± 1.0 | 62.4 ± 1.0 | [4+2] cycloaddition |
| N#C[C@H]1C=C[C@](Cl)(n2cccc2)C=C1 | 20.3 ± 1.0 | 64.9 ± 1.0 | addition |

---

NN1S[C@@H](Cl)[C@@H]1C#CO

| product | reaction energy (kcal/mol) | barrier (kcal/mol) | kind |
|---|---|---|---|
| NN1S[C@@H](Cl)[C@@H]1C=C=O | -30.9 ± 0.6 | 24.3 ± 0.7 | [1,3] hydrogen shift |
| [NH2+]=N[C@@H](C#CO)[C@@H]([S-])Cl | 13.4 ± 0.6 | 26.6 ± 2.1 | ring opening |
| N=NSC(Cl)C=C=CO | -13.5 ± 0.7 | 29.7 ± 0.6 |  |
| NNSC(Cl)C=C=C=O | -18.8 ± 0.7 | 36.5 ± 0.6 |  |
| N[N+]12SC(Cl)C1[C-]=C2O | 35.7 ± 0.6 | 42.4 ± 0.6 | ring closure (ring of 4) |

---

C=C([SiH3])N=C=C=C(C)F

| product | reaction energy (kcal/mol) | barrier (kcal/mol) | kind |
|---|---|---|---|
| CC(F)=C=C1CC([SiH3])=N1 | 4.9 ± 0.6 | 38.8 ± 0.6 | ring closure (ring of 4) |
| C#C[SiH3].C/C(F)=C\C#N | -11.2 ± 0.6 | 39.1 ± 0.6 |  |
| C=C([SiH2-])[N+]#C/C=C(\C)F | 28.9 ± 2.1 | 44.0 ± 2.1 | [1,5] hydrogen shift |
| C/C(F)=C1\[C]N=C([SiH3])C1 | 19.8 ± 2.1 | 47.7 ± 0.6 | ring closure (ring of 5) |
| CC1(F)C#CN=C([SiH3])C1 | 24.9 ± 0.6 | 54.5 ± 0.7 | ring closure (ring of 6) |

---

C#CC(=S)C=S.O[C@@H]1CN[C@@H]1Cl

| product | reaction energy (kcal/mol) | barrier (kcal/mol) | kind |
|---|---|---|---|
| C=C=C(C=S)SO[C@@H]1CN[C@@H]1Cl | -5.9 ± 0.8 | 41.8 ± 0.8 | addition |
| C=C(C(=S)C=S)N1C[C@@H](O)[C@H]1Cl | -38.5 ± 0.8 | 52.5 ± 2.2 | addition |
| C=C(O[C@@H]1CN[C@@H]1Cl)C(=S)C=S | -28.7 ± 0.8 | 53.8 ± 0.8 | addition |

---

CCC#N.c1cc[nH]c1

| product | reaction energy (kcal/mol) | barrier (kcal/mol) | kind |
|---|---|---|---|
| CCC1=N[C@@H]2C=C[C@H]1N2 | 23.7 ± 0.6 | 39.8 ± 0.6 | [4+2] cycloaddition |
| CCC(=N)C1C=CN=C1 | 11.7 ± 0.6 | 48.0 ± 0.6 | addition |
| CC=C=NC1CC=CN1 | 29.7 ± 0.6 | 53.3 ± 0.6 | addition |
| CC=C=NC1C=CNC1 | 33.9 ± 0.6 | 56.1 ± 0.6 | addition |
| C[C@@H](C#N)[C@@H]1C=CCN1 | 3.9 ± 0.6 | 57.2 ± 0.6 | addition |
| CCC(=N)n1cccc1 | -7.6 ± 0.6 | 61.1 ± 0.6 | addition |
| CC/C=N/C1C=CN=C1 | 21.9 ± 0.6 | 68.2 ± 0.7 | addition |
| N#CCCC1C=CCN1 | 6.0 ± 0.6 | 70.4 ± 0.6 | addition |

---

CBC.CSC#N

| product | reaction energy (kcal/mol) | barrier (kcal/mol) | kind |
|---|---|---|---|
| C/[S+]=C/N=[B-](C)C | -41.0 ± 0.5 | 9.3 ± 0.5 | addition |
| CB(C)CSC#N.[H][H] | 0.6 ± 0.5 | 30.3 ± 0.5 |  |

---

C=CC#N.C=P

| product | reaction energy (kcal/mol) | barrier (kcal/mol) | kind |
|---|---|---|---|
| C1=CCPCN=1 | 4.7 ± 0.4 | 19.2 ± 0.4 | [4+2] cycloaddition |
| C1=CCCPN=1 | -3.9 ± 0.4 | 22.7 ± 0.4 | [4+2] cycloaddition |
| N#CC1CCP1 | -31.2 ± 0.4 | 24.5 ± 2.0 | [2+2] cycloaddition |
| C=C=C=NPC | 4.8 ± 0.4 | 32.5 ± 0.5 | addition |
| C=PC(C)C#N | -28.9 ± 0.4 | 33.2 ± 0.4 | addition |
| C=C=C=NCP | 19.9 ± 0.4 | 41.8 ± 0.4 | addition |

---

CC(=O)O.N#CCN

| product | reaction energy (kcal/mol) | barrier (kcal/mol) | kind |
|---|---|---|---|
| CC(=O)OC(=N)CN | -2.9 ± 0.6 | 20.5 ± 0.6 | addition |
| CC(O)(O)NCC#N | 1.7 ± 0.6 | 40.4 ± 0.6 | addition |
| C=C(O)OC(=N)CN | 18.5 ± 0.6 | 44.2 ± 0.6 | addition |
| CC(=O)NCC#N.O | -1.9 ± 0.6 | 45.2 ± 0.6 |  |
| CC(O)(O)N=C=CN | 31.1 ± 0.6 | 50.0 ± 0.6 | addition |
| CC(=O)/N=C(\O)CN | -9.9 ± 0.6 | 58.8 ± 0.6 |  |
| CC(=O)O/N=C/CN | 34.2 ± 0.6 | 69.7 ± 0.6 | addition |